Calculated barriers (gas phase, electronic energies; closed-shell steps only; from a machine-learned potential, ±0.03 eV)

reactant: CC(C)C(C)/[CH:1]=C(\N)[PH2:2]
product: CC(C)C(C)[CH2:1]C(N)=[PH:2]
bonds: broken P2–H3; formed C1–H3
barrier: 2.49 eV

reactant: C[CH:1](C)[CH:2](C)/C=C(/P)[NH2:3]
product: C/[CH:2]=C/C(P)=[NH:3].C[CH2:1]C
bonds: broken C1–C2, N3–H4; formed C1–H4
barrier: 2.89 eV

reactant: CC(C)C(C)/[CH:1]=C(/P)[NH2:2]
product: CC(C)C(C)[CH2:1]C(P)=[NH:2]
bonds: broken N2–H3; formed C1–H3
barrier: 2.92 eV

reactant: CC(C)[CH:1](/C=C(/P)[NH2:3])[CH3:2]
product: CC(C)/[CH:1]=C/C(P)=[NH:3].[CH4:2]
bonds: broken C1–C2, N3–H4; formed C2–H4
barrier: 2.96 eV